Computed barriers and reaction energies (gas phase, electronic energies; reactants and products apart; closed-shell steps only; machine-learned potential)

CC1=C(ON)C[NH:1][CH2:2][CH2:3]1>>C/C(=C(/C[NH2:1])ON)[CH:3]=[CH2:2]
broken N1–C2, C3–H4; formed N1–H4
barrier 284 ± 3 kJ/mol, ΔE = 50 ± 3 kJ/mol

CC1=[C:1]([O:2][NH2:3])CNCC1>>CC1=[C:1]([NH2+:3][O-:2])CNCC1
broken C1–O2; formed C1–N3
barrier 303 ± 9 kJ/mol, ΔE = 78 ± 3 kJ/mol

CC1=[C:1](ON)C[NH:2][CH2:3][CH2:4]1>>CC([CH:1](C[N:2]=[CH2:3])ON)=[CH2:4]
broken N2–H5, C3–C4; formed C1–H5
barrier 321 ± 3 kJ/mol, ΔE = 73 ± 3 kJ/mol

C[C:1]1=C(ON)[CH2:2][NH:3][CH2:4]C1>>C[CH:1](C[CH:4]=[NH:3])C(ON)=[CH2:2]
broken C2–N3, C4–H5; formed C1–H5
barrier 338 ± 3 kJ/mol, ΔE = 32 ± 3 kJ/mol

---

N=C1[O:1][C:2]1(Cl)[NH:3]O>>N=C([OH:1])/[C:2](Cl)=[N:3]/O
broken O1–C2, N3–H4; formed O1–H4
barrier 37 ± 2 kJ/mol, ΔE = -155 ± 2 kJ/mol

N=[C:1]1[O:2][C:3]1(Cl)NO>>ON[C:3](Cl)=[O:2].[NH+]#[C-:1]
broken C1–O2, C1–C3
barrier 89 ± 2 kJ/mol, ΔE = -61 ± 2 kJ/mol

N=[C:1]1[O:2][C:3]1(NO)[Cl:4]>>N=[C:1]([C:3](NO)=[O:2])[Cl:4]
broken C1–O2, C3–Cl4; formed C1–Cl4
barrier 103 ± 2 kJ/mol, ΔE = -172 ± 2 kJ/mol

---

CN(C)S[C:1]#[N:2].O=C=CC(=[CH2:3])[OH:4]>>CN(C)S[C:1](=[NH:2])[CH2:3]C(C=C=O)=[O:4]
broken O4–H5; formed C1–C3, N2–H5
barrier 81 ± 4 kJ/mol, ΔE = -116 ± 4 kJ/mol

---

O=C(F)[C@:1]12[NH:2][C@H:3]1[S:4]2>>O=C(F)[C:1]([CH:3]=[NH:2])=[S:4]
broken C1–N2, C3–S4
barrier 69 ± 2 kJ/mol, ΔE = -143 ± 2 kJ/mol

O=C(F)[C@]12[NH:1][C@H:2]1[S:3]2>>O=C(F)C1([SH:3])[N:1]=[CH:2]1
broken N1–H4, C2–S3; formed S3–H4
barrier 149 ± 2 kJ/mol, ΔE = -57 ± 2 kJ/mol

---

CC[C@@]1(C#N)C[C@H:1]2[C:2](=N1)[C@@H:3]2N>>CCC(C#N)(C/[CH:1]=[CH:3]/N)[N+]#[C-:2]
broken C1–C2, C2–C3
barrier 46 ± 3 kJ/mol, ΔE = -126 ± 3 kJ/mol

N#C[C@:3]1([CH2:2][CH3:1])C[C@@H]2[C@@H](N)[C:4]2=N1>>N#C[C:3]1=N[C@H:4]2[C@H](N)[C@H]2C1.[CH2:1]=[CH2:2]
broken C1–H5, C2–C3; formed C4–H5
barrier 194 ± 3 kJ/mol, ΔE = -56 ± 3 kJ/mol

---

CC1(C)C(=[NH:2])[NH:1]1.COC1(S)[CH:3]=[CH:4]1>>CO[C@]1(S)[C@H:3]([NH:2]C2=[N:1]C2(C)C)[CH2:4]1
broken N1–H5; formed N2–C3, H5–C4
barrier 78 ± 4 kJ/mol, ΔE = -190 ± 4 kJ/mol